Computed reactant, transition state and product (electronic energies, gas phase; ±2 kJ/mol)

CC[C@@H]1NN[C@]1(C)O → CCC(NN)C(C)=O

Start (Å)
C 1.82 1.11 1.14
C 0.36 0.77 1.40
C -0.43 0.61 0.12
N -1.88 0.32 0.31
N -1.63 -1.11 0.00
C -0.33 -0.76 -0.60
C -0.32 -0.66 -2.10
O 0.68 -1.65 -0.22
H 2.36 1.24 2.08
H 1.91 2.03 0.57
H 2.31 0.31 0.58
H 0.27 -0.14 2.00
H -0.10 1.57 1.98
H -0.27 1.47 -0.53
H -2.11 0.36 1.30
H -2.30 -1.40 -0.70
H -1.07 0.05 -2.43
H 0.66 -0.33 -2.45
H -0.52 -1.63 -2.54
H 0.43 -1.99 0.64

Saddle point (Å), 157 kJ/mol above the start
C 1.83 1.28 0.80
C 0.47 0.88 1.36
C -0.50 0.57 0.25
N -1.86 0.11 0.67
N -1.70 -1.17 -0.05
C -0.26 -0.77 -0.52
C -0.01 -0.70 -2.00
O 0.38 -1.73 0.17
H 2.52 1.52 1.61
H 1.75 2.15 0.16
H 2.25 0.45 0.23
H 0.57 -0.02 1.97
H 0.06 1.68 1.98
H -0.61 1.43 -0.42
H -1.87 -0.11 1.66
H -2.48 -1.36 -0.67
H -0.68 0.00 -2.50
H 1.02 -0.37 -2.16
H -0.12 -1.69 -2.44
H -0.94 -1.95 0.46

Product (Å), -52 kJ/mol from the start
C 1.70 1.52 0.52
C 0.46 0.94 1.18
C -0.50 0.25 0.21
N -1.67 -0.18 0.95
N -2.54 -0.92 0.08
C 0.19 -0.94 -0.46
C 0.71 -0.75 -1.86
O 0.28 -2.00 0.13
H 2.30 2.07 1.25
H 1.44 2.21 -0.28
H 2.34 0.74 0.11
H 0.74 0.22 1.95
H -0.11 1.73 1.68
H -0.83 0.95 -0.56
H -1.36 -0.78 1.71
H -3.48 -0.83 0.44
H -0.16 -0.71 -2.52
H 1.24 0.19 -1.96
H 1.34 -1.59 -2.14
H -2.29 -1.91 0.10

Changing bonds at start, saddle and product (Å; atoms numbered as listed): N5–C6 1.48, 1.57, 2.78; O8–H20 0.96, 1.37, 2.57; N5–H20 2.33, 1.21, 1.01